Computed activation energies (gas phase, no zero-point energy; relative to the pair in contact; ±1.8 kJ/mol)

C/[NH+]=C/C=[CH2:1].[NH3:2]>>CN/C=C\[CH2:1][NH3+:2]
formed C1–N2
activation energy 68 kJ/mol